Easiest reactions found, calculated (gas phase, electronic energies; relative to separate molecules; ±0.8 kcal/mol)

reaction, barrier, reaction energy (kcal/mol)
C1=C(N2OO2)C1.O=C=NNCBr -> O/C(=N/NCBr)C1C=C1N1OO1 | 36.8 | -18.7